Calculated reactions, lowest barriers found (gas phase, electronic energies; relative to separate molecules; products apart, ions in contact; closed-shell steps only)

Reactions of O/N=C/N=C1\CCCO1

| product | reaction energy (kJ/mol) | barrier (kJ/mol) |
|---|---|---|
| ON/C=N\C1=CCCO1 | +71 ± 3 | 147 ± 3 |
| N#C/N=C1\CCCO1.O | -126 ± 3 | 278 ± 3 |
| ON/C=N\[C@@]12C[C@@H]1CO2 | +217 ± 3 | 310 ± 3 |
| C=CC/C(O)=N\C=N\O | +32 ± 3 | 354 ± 3 |

Reactions of C1CS1.O=COO

| product | reaction energy (kJ/mol) | barrier (kJ/mol) |
|---|---|---|
| O=CO.O=S1CC1 | -190 ± 2 | 39 ± 2 |

Reactions of N[C@@H]1C[C@]12CCCC2=O

| product | reaction energy (kJ/mol) | barrier (kJ/mol) |
|---|---|---|
| N/C=C/C1=C(O)CCC1 | +2 ± 3 | 197 ± 3 |
| N/C=C1/CCCC(=O)C1 | -40 ± 3 | 252 ± 9 |
| C=C(N)C1=C(O)CCC1 | -19 ± 3 | 302 ± 9 |

Reactions of CBC.FC1CS1

| product | reaction energy (kJ/mol) | barrier (kJ/mol) |
|---|---|---|
| CB(C)C1(F)CS1.[H][H] | -20 ± 2 | 114 ± 2 |
| CB(C)CSCF | -134 ± 2 | 212 ± 2 |
| CSC(F)B(C)C | -135 ± 2 | 234 ± 2 |

Reactions of BC.C1CS1

| product | reaction energy (kJ/mol) | barrier (kJ/mol) |
|---|---|---|
| BC(C)CS | -77 ± 2 | 137 ± 1 |
| C=S.CBC | -30 ± 1 | 156 ± 1 |

Reactions of BrC1C[SiH2]S1.COC(Cl)SS

| product | reaction energy (kJ/mol) | barrier (kJ/mol) |
|---|---|---|
| BrC1C[SH+][SiH2]S1.COC([S-])Cl | +52 ± 3 | 268 ± 9 |
| CS[C@@H](Br)C[SiH2]O[C@@H](Cl)SS | -154 ± 3 | 273 ± 3 |
| CO[C@@](Cl)([SiH2]S[C@@H](C)Br)SS | -77 ± 3 | 283 ± 3 |